Calculated barriers (gas phase, no zero-point energy; relative to separate molecules; closed-shell steps only)

reaction, barrier (eV)
C1=C2C[SiH]2O1.CC(=S)N(C)C>>CN(C)C1(C)[SH+][SiH]2C=[C-]C1O2,1.50 ± 0.09
C=C(CC)CCC(C)CC>>CC[C@@]1(C)CC[C@@]1(C)CC,4.08 ± 0.02
C[SiH](C)C(F)(S)S>>C[Si](C)(F)C(S)S,1.09 ± 0.02
C[SiH](C)C(F)(S)S>>C[SiH](C)C(=S)S.F,1.60 ± 0.02
C[SiH](C)C(F)(S)S>>C[SiH](C)C(F)=S.S,1.97 ± 0.02
C[SiH](C)C(F)(S)S>>C[SiH](C)SC(F)=S.[H][H],2.70 ± 0.02
CCN/N=C/O.N=CC1CC1>>CC/N=N/[C@@H](O)[C@@H](N)C1CC1,1.10 ± 0.03
CCN/N=C/O.N=CC1CC1>>C1CC1.CCN(C=N)/N=C/O,3.26 ± 0.03